Loss of hydrogen bromide: 6 computed examples (gas phase, no zero-point energy; products apart; closed-shell steps only; ±0.6 kcal/mol)

barrier, reaction energy in kcal/mol
CCC(F)C(=N)Br → Br.CCC(F)=C=N: 53.1, +38.3
CC[C@]1(Br)CC[C@@H]1S → Br.CCC1=CCC1S: 49.9, +24.6
CC[C@](C)(ON)[C@@H](O)CBr → Br.C=C(O)C(C)(CC)ON: 61.4, +16.3
C[C@H]1PO[C@@](Br)(C[SiH3])N=C1Cl → Br.C[C@H]1P2OC(C[SiH3])=N[C@@]12Cl: 25.3, +6.5
CN(C)CC(N)CBr → Br.C=C(N)CN(C)C: 56.0, +14.3
CC[C@]1(Br)CC[C@@H]1S → Br.CCC1=C(S)CC1: 49.6, +22.5